Lowest calculated barriers found (gas phase, electronic energies; products apart; closed-shell steps only)

CCN(C=O)CC#CN
* C=C=C(N)O/C=N/CC, Ea = 46.0 ± 0.6 kcal/mol, ΔE = +15.3 ± 0.6 kcal/mol  ([3,3] sigmatropic shift)
* C/C=N\C=O.C=C=CN, Ea = 60.2 ± 0.6 kcal/mol, ΔE = +24.5 ± 0.6 kcal/mol
* C=C=C(N)O/C=N\CC, Ea = 60.5 ± 0.6 kcal/mol, ΔE = +17.2 ± 0.6 kcal/mol  ([3,3] sigmatropic shift)
* C=C=CN.CCN=C=O, Ea = 64.8 ± 0.6 kcal/mol, ΔE = +7.8 ± 0.6 kcal/mol
* CCN(C=O)CC=C=N, Ea = 75.7 ± 0.6 kcal/mol, ΔE = -12.3 ± 0.6 kcal/mol
* C=C.NC#CCNC=O, Ea = 87.7 ± 0.6 kcal/mol, ΔE = +22.7 ± 0.6 kcal/mol  (loss of ethylene)


c1ccc(CCSSCC2CC2)cc1
* C=C(C)CSSCCc1ccccc1, Ea = 70.0 ± 2.2 kcal/mol, ΔE = -8.5 ± 1.0 kcal/mol